Computed reactions, easiest found (electronic energies, gas phase; relative to separate molecules; machine-learned potential, ±0.7 kcal/mol)

Reactions of C1=C[C@@H]2CO[C@H]12.NC(=O)O

| product | barrier (kcal/mol) | reaction energy (kcal/mol) |
|---|---|---|
| NC(=O)O[C@@H]1C[C@H]2OC[C@H]21 | 28 | -21 |
| NC(=O)O[C@H]1C[C@H]2OC[C@H]21 | 32 | -22 |
| N=C(O)O[C@H]1C[C@H]2OC[C@H]21 | 42 | -2 |
| N=C(O)O[C@H]1C[C@@H]2CO[C@@H]21 | 50 | -1 |